Easiest reactions found, calculated (electronic energies, gas phase; reactants and products apart)

Reactions of C#CC(C)(F)Br.CC(CF)N=S

| product | reaction energy (eV) | barrier (eV) |
|---|---|---|
| C[C@@H](CF)NSC#C[C@@](C)(F)Br | -1.58 ± 0.09 | 1.93 ± 0.09 |

Reactions of C=CO/C=N/C.F/C=C1/NCS1

| product | reaction energy (eV) | barrier (eV) |
|---|---|---|
| C=COCN(C)C(F)C1=NCS1 | -1.08 ± 0.04 | 1.53 ± 0.04 |
| C=CO[C@@H](N=C)[C@H](F)[C@@H]1NCS1 | -0.75 ± 0.04 | 1.69 ± 0.04 |
| C/N=C/OC(C)/C(F)=C1\NCS1 | -1.53 ± 0.04 | 3.32 ± 0.04 |

Reactions of CC(=O)[SiH](C)CCN

| product | reaction energy (eV) | barrier (eV) |
|---|---|---|
| C[Si@@H]1CCN[C@]1(C)O | -0.09 ± 0.02 | 1.48 ± 0.03 |
| C=C[SiH](C)C(C)=O.N | 0.76 ± 0.02 | 2.80 ± 0.02 |
| C/C(O)=[Si](\C)CCN | 1.46 ± 0.02 | 2.87 ± 0.02 |
| C=C(O)[SiH](C)CCN | 0.38 ± 0.02 | 2.98 ± 0.02 |